[R]CSSCCl: calculated barriers against R (gas phase, no zero-point energy; products apart; closed-shell steps only; lowest routes found; machine-learned potential)

R = aminomethyl: NCCSSCCl → NCC=S.SCCl

R,barrier / kcal/mol,reaction energy / kcal/mol
dimethylamino,69.3 ± 0.6,+10.4 ± 0.6
4-methylphenyl,69.8 ± 0.9,+25.0 ± 0.8
trifluoromethyl,70.1 ± 0.6,+35.1 ± 0.6
aminomethyl,72.5 ± 0.5,+28.8 ± 0.5
carboxymethyl,73.3 ± 0.6,+30.1 ± 0.7
H,73.6 ± 0.4,+33.4 ± 0.4
2-oxopropyl,74.0 ± 0.6,+29.4 ± 0.6